Isomers, calculated energies in kJ/mol (gas phase, electronic energies; best shapes found)

isomer,energy
N=C1NCC(N=O)S1,0
C/C(=N/O)SC1=NN1,194 ± 2
C/C(N=O)=[S+]/C(=N)[NH-],215 ± 9
CC(N=O)SC1=NN1,276 ± 2
CC(N[O-])[S+]=C1N=N1,326 ± 9